Calculated barriers (electronic energies, gas phase; from a machine-learned potential, ±0.02 eV)

Reactions of COC(=N)C(N)(F)Cl

| product | barrier (eV) | kind |
|---|---|---|
| COC(=N)C(=N)F.Cl | 1.56 | loss of hydrogen chloride |
| COC(=N)C(=N)Cl.F | 2.08 | loss of hydrogen fluoride |
| COC(N)(F)C(=N)Cl | 2.49 |  |
| CNC(=O)C(N)(F)Cl | 2.53 | [1,3] shift of a group |
| CO.N#CC(N)(F)Cl | 3.08 | loss of methanol |
| COC=N.N=C(F)Cl | 4.75 |  |